Addition, calculated (gas phase, electronic energies; relative to separate molecules; closed-shell steps only; from a machine-learned potential)

barrier, reaction energy in kJ/mol
Br.C#CC(N)=O → C=C(Br)C(N)=O: 143 ± 2, -151 ± 2
C#CCOC.CC(=O)O → COC=C=CC(C)(O)O: 169 ± 2, -13 ± 2
C#CC=C.CS → C=C=CCSC: 161 ± 2, -99 ± 2
C#CS(C)=O.CS → CS/C=[C-]\[S+](C)O: 53 ± 2, -37 ± 2
C#CS(C)(=O)=O.[SiH4] → CS(=O)(=O)/C=C\[SiH3]: 144 ± 2, -217 ± 2
Br.C#CC=C → C=CC(=C)Br: 136 ± 2, -140 ± 2
C#Cc1ccc(C#N)cc1.C#N → N#CC=C=C1C=CC(C#N)=CC1: 233 ± 4, 12 ± 4
BO.C#CC=O → O=C/C=C/BO: 65 ± 2, -233 ± 2
C#CC.C=C/C=C/OC → C=C=CC(OC)C(=C)C: 200 ± 2, -78 ± 2
C#CCl.O=CO → O=CO/C=C/Cl: 143 ± 2, -135 ± 2
C=C(O)C[SiH3].CC#CC(O)O → C/C=C(/CC(=O)C[SiH3])C(O)O: 102 ± 3, -225 ± 3
C#CC1CCC1.C=CC=C → C/C=C/CC#CC1CCC1: 266 ± 2, -103 ± 2
C#CC(N)=O.[SiH4] → NC(O)=C=C[SiH3]: 203 ± 2, -35 ± 2
C#CN.CN → C=C(N)NC: 252 ± 1, -189 ± 1
BC.C#CCl → C=C(Cl)BC: 1 ± 1, -255 ± 2
C#CCC#N.C#N → N#CC=C=CC=N: 138 ± 2, -63 ± 2
C#CCO.C=COC → C#CCOC(C)OC: 177 ± 1, -82 ± 1
C#Cc1ccc(F)cc1.C1=CCC=C1 → C#CC1(C2C=CC=C2)C=CC(F)=CC1: 207 ± 4, 60 ± 4
BC.C#Cc1ccc(OC)cc1 → CB/C=C\c1ccc(OC)cc1: 124 ± 4, -204 ± 4
C#C[SiH3].Nc1ccccc1 → NC1=CCC(C=C=[SiH2])C=C1: 240 ± 3, 127 ± 3
C#CCC.O=COO → CC=C=CC(O)OO: 155 ± 1, -23 ± 1
O=C1OC=C2ONN12.OC1=C[C@H]2O[C@@H]12 → O=C1[C@@H]2O[C@@H]2[C@@H]1[C@]1(O)OC=C2ONN21: 77 ± 4, -124 ± 4
C#CC=C.O=CO → CC=C=CC(=O)O: 227 ± 1, -131 ± 1
C#CC#C.N → C#C/[C-]=C\[NH3+]: 129 ± 2, 128 ± 2
C#C[SiH3].c1cc[nH]c1 → [SiH2]=C=CC1C=CNC1: 218 ± 2, 89 ± 2